Computed reactions and their energies (gas phase, no zero-point energy; closed-shell steps only; machine-learned potential, ±1.1 kcal/mol)

CC(=O)OC(=[O:1])[CH2:2][C:3](=O)c1ccc(F)c[cH:4]1 → CC(=O)OC([O:1][CH:4]1C=C(F)C=CC1=[C:3]=O)=[CH2:2] ([3,3] sigmatropic shift): broken C2–C3; formed O1–C4; energy change 61.6 kcal/mol